Partners for CS(=O)CC(=O)F: lowest calculated barriers found (gas phase, no zero-point energy; reactants and products apart; from a machine-learned potential, ±0.6 kcal/mol)

| partner | products | barrier (kcal/mol) | reaction energy (kcal/mol) |
|---|---|---|---|
| ammonia | CS(=O)CC(N)(O)F | 23 | -11 |
| hydrazine | CS(=O)CC(=O)NN.F | 24 | -19 |
| imidazole | CS(=O)/C=C(\O)F.c1c[nH]cn1 | 28 | +12 |
| 2-methoxybutadiene | C=C=C(CC(O)(F)CS(C)=O)OC | 34 | +3 |
| hydrogen fluoride | CS(=O)CC(O)(F)F | 39 | -11 |